Easiest reactions found, calculated (gas phase, no zero-point energy; products apart, ions in contact)

reaction, barrier, reaction energy (kJ/mol)
C=C(C)CC(N)=S >> C=C(C)CC(=N)S  169 ± 2  +50 ± 2
C=C(C)CC(N)=S >> C=C(C)C.N=C=S  213 ± 2  +71 ± 2
C=C(C)CC(N)=S >> C=C1CC(N)(S)C1  277 ± 2  +111 ± 2
C=C(C)CC(N)=S >> C=C1CSC(N)C1  310 ± 2  +21 ± 2
C=C(C)CC(N)=S >> C#CC.C=C(N)S  317 ± 2  +226 ± 2
C=C(C)CC(N)=S >> CC1CSC(=N)C1  320 ± 9  -33 ± 2
C=C(C)CC(N)=S >> C=C(N)S.C=C=C  323 ± 2  +232 ± 2
NC(=S)CS >> NC1(S)CS1  135 ± 2  +74 ± 1
NC(=S)CS >> N=C(S)CS  167 ± 1  +49 ± 2
NC(=S)CS >> C=C(N)SS  277 ± 9  +58 ± 1
NC(=S)CS >> [NH3+]/C([S-])=C\S  319 ± 1  +137 ± 2
NC(=S)CS >> CS.N=C=S  380 ± 2  +73 ± 1
NC(=S)CC1CC1 >> N=C(S)CC1CC1  165 ± 2  +47 ± 2
NC(=S)CC1CC1 >> N/C(S)=C\C1CC1  241 ± 2  +70 ± 2
NC(=S)CC1CC1 >> C=CCC.N=C=S  274 ± 2  +47 ± 2
NC(=S)CC1CC1 >> [NH3+]/C([S-])=C/C1CC1  314 ± 2  +151 ± 2
NC(=S)CC1CC1 >> C1=CC1.C=C(N)S  333 ± 2  +286 ± 2
NC(=S)CC1CC1 >> [NH3+]/C([S-])=C\C1CC1  334 ± 2  +154 ± 2
NC(=S)CC1CC1 >> N[C@]1(S)C[C@H]2C[C@H]21  345 ± 2  +102 ± 2
NC(=S)CC1CC1 >> CC1CC1.N=C=S  385 ± 2  +71 ± 2
NC(=S)COC(F)(F)F >> N=C(S)COC(F)(F)F  170 ± 3  +55 ± 3
NC(=S)COC(F)(F)F >> [NH2+]=C1CS1.[O-]C(F)(F)F  173 ± 3  +172 ± 3
NC(=S)COC(F)(F)F >> N/C(S)=C/OC(F)(F)F  283 ± 3  +80 ± 3
NC(=S)COC(F)(F)F >> C=C(N)SOC(F)(F)F  304 ± 3  +113 ± 3
NC(=S)COC(F)(F)F >> COC(F)(F)F.N=C=S  403 ± 3  +70 ± 3